Reactions found by calculation (electronic energies, gas phase; reactants and products apart; ±0.8 kcal/mol)

CN[C:1]1(CN)N[O:2]1>>CN/[C:1](CN)=[NH+]\[O-:2]
broken C1–O2
Ea = 34.8 kcal/mol, energy change -7.1 kcal/mol

CN[C:1]1(CN)O[NH:2]1>>C/[NH+]=[C:1](/CN)O[NH-:2]
broken C1–N2
Ea = 35.8 kcal/mol, energy change +25.4 kcal/mol

CN[C:1]1([CH2:2]N)N[O:3]1>>CN/[C:1](N[OH:3])=[CH:2]/N
broken C1–O3, C2–H4; formed O3–H4
Ea = 50.2 kcal/mol, energy change -1.9 kcal/mol

CN[C:1]1(CN)[NH:2][O:3]1>>CN/[C:1](CN)=[N:2]/[OH:3]
broken C1–O3, N2–H4; formed O3–H4
Ea = 51.6 kcal/mol, energy change -17.3 kcal/mol

CN[C:1]1(CN)[NH:2][O:3]1>>CN/[C:1](CN)=[N:2]\[OH:3]
broken C1–O3, N2–H4; formed O3–H4
Ea = 59.0 kcal/mol, energy change -17.9 kcal/mol


CCC(N)C[SH:1].F[C:4]12O[S+:3]1[C-]2C#[N:2]>>CC[C@@H](N)C[S:1][C@:4]1(F)O[S:3]C1=C=[NH:2]
broken S1–H5, S3–C4; formed S1–C4, H5–N2
Ea = 39.3 kcal/mol, energy change +1.3 kcal/mol


C[C@@H:1](CO)[N:2](C)[C@@H:3](C=[S:4])[SiH2]F>>C/[C:1](CO)=[N:2]/C.F[SiH2]/[CH:3]=C/[SH:4]
broken C1–H5, N2–C3; formed S4–H5
Ea = 43.3 kcal/mol, energy change +10.6 kcal/mol

C[C@@H](CO)[N:1]([CH3:2])[C@@H:3](C=[S:4])[SiH2]F>>CC(CO)[N:1]=[CH2:2].F[SiH2]/[CH:3]=C\[SH:4]
broken N1–C3, C2–H5; formed S4–H5
Ea = 43.9 kcal/mol, energy change +11.1 kcal/mol

C[C@@H](CO)N(C)[C@@H:1](C=[S:2])[SiH2]F>>CC(CO)N(C)/[C:1](=C/[SH:2])[SiH2]F
broken C1–H3; formed S2–H3
Ea = 55.4 kcal/mol, energy change -1.8 kcal/mol

C[C@H](N(C)[C@@H](C=S)[SiH2:3]F)[CH2:1][OH:2]>>CC(N(C)[C@@H](C=S)[Si@@H:3](F)[OH:2])[CH3:1]
broken C1–O2, Si3–H4; formed C1–H4, O2–Si3
Ea = 66.7 kcal/mol, energy change -47.8 kcal/mol

CN([C@@H](C=S)[SiH2]F)[C@@H:1](C)[CH2:2][OH:3]>>CN(C(C=S)[SiH2]F)[C:1](C)=[CH2:2].[OH2:3]
broken C1–H4, C2–O3; formed O3–H4
Ea = 77.8 kcal/mol, energy change +9.2 kcal/mol